[1,5] shift of a group: 6 computed examples (electronic energies, gas phase; closed-shell steps only; ±0.6 kcal/mol)

(reaction energy; kcal/mol)
N=C=N/C=N\C(=O)ON → N=C(/N=C\N=C=O)ON: -5.9
CN=C=C(F)N=O → CO/N=C(/F)C#N: -32.6
CC1=CC(C)=C(N)C1(O)F → CC1=CC(C)=C(O)C1(N)F: 4.3
CC1=CC(C)=C(N)C1(O)F → CC1=CC(C)(F)C(O)=C1N: 5.7
C=C1C=C(Br)C1(Cl)SC → CSC1=C(Br)C=C1CCl: 30.5
CN/N=C\C(C)=O → CO/C(C)=C\N=N: 22.1